Loss of methanethiol: 4 computed examples (gas phase, electronic energies; products apart, ions in contact; closed-shell steps only; machine-learned potential, ±0.6 kcal/mol)

reaction energy, barrier in kcal/mol
CSC([O-])(O)CBr | CS.O=C([O-])CBr | -19.7 | 1.4
C=COC(C)(NC)SC | C=CO/C(C)=N\C.CS | 12.8 | 45.0
CCC(SC)N(C)[SiH2]F | C/C=C\N(C)[SiH2]F.CS | 23.1 | 61.0
C=C[C@](C)(OCS)[C@H](C)C[SiH3] | C=C[C@]1(C)O[SiH2]C[C@H]1C.CS | -35.7 | 70.9